Calculated barriers (gas phase, no zero-point energy; relative to separate molecules; closed-shell steps only; machine-learned potential)

From Br/C=N/[C@H]1[C@H]2C[C@H]21
→ C=C/C=C/N=C/Br: activation energy 187 ± 2 kJ/mol
→ Br[C@H]1N=C[C@H]2C[C@H]21: activation energy 213 ± 2 kJ/mol
→ BrC/N=C\C1C=C1: activation energy 219 ± 2 kJ/mol


From O=CC1=C2COC2CCC1
→ O/C=C1/CCCC2OC=C12: activation energy 174 ± 2 kJ/mol
→ C=C.C=C(C=O)C1=COC1: activation energy 260 ± 2 kJ/mol
→ O=CC1=CCCC=C1CO: activation energy 269 ± 2 kJ/mol
→ C=C=C(C=O)CCCC=O: activation energy 340 ± 9 kJ/mol
→ C=CCC(C=O)C1=COC1: activation energy 354 ± 2 kJ/mol


From C=C1NCOCC1O
→ CC1=[NH+]COCC1[O-]: activation energy 196 ± 2 kJ/mol
→ CC1=NCOCC1O: activation energy 259 ± 2 kJ/mol
→ C=NC(=C)C(O)CO: activation energy 278 ± 2 kJ/mol
→ C=C1C=COCN1.O: activation energy 310 ± 2 kJ/mol
→ N=C1CCOCC1O: activation energy 338 ± 9 kJ/mol
→ O[C@]12C[C@H]1COCN2: activation energy 350 ± 9 kJ/mol
→ C=CNCOCC=O: activation energy 437 ± 2 kJ/mol


From C=C=NN1[C@H](C)C[C@H]1C
→ CC#N.CC1=NC(C)C1: activation energy 133 ± 3 kJ/mol


From O=C[C@H](NO)[C@@H]([SiH3])Cl
→ ON[C@H]1CO[SiH2][C@H]1Cl: activation energy 205 ± 2 kJ/mol
→ N=O.O/C=C/C([SiH3])Cl: activation energy 216 ± 3 kJ/mol
→ O=CC(C[SiH2]Cl)NO: activation energy 218 ± 2 kJ/mol
→ N=C(C=O)C([SiH3])Cl.O: activation energy 221 ± 2 kJ/mol
→ Cl.O=C/C(=C/[SiH3])NO: activation energy 234 ± 2 kJ/mol
→ O/C=C(/NO)C([SiH3])Cl: activation energy 301 ± 2 kJ/mol


From B/C(C)=N\NC.CC1=C(S)CC1
→ CN/N=C(/C)B[C@]1(C)CC[C@H]1S: activation energy -27 ± 4 kJ/mol


From CC1(N)C=C(CCl)CC1
→ CC1=CC(CCl)=CC1.N: activation energy 233 ± 3 kJ/mol
→ CC1([NH3+])[C-]=C(CCl)CC1: activation energy 299 ± 3 kJ/mol
→ C=C1C=C(CCl)CC1.N: activation energy 311 ± 3 kJ/mol
→ C=C(N)CCC(=C)CCl: activation energy 374 ± 3 kJ/mol
→ C=C(CCl)CCC(C)=N: activation energy 410 ± 3 kJ/mol
→ CC/C(=C\C(C)=N)CCl: activation energy 410 ± 3 kJ/mol


From CC1(C#CN=C=CO)CO1
→ CC1(/C=C2N=C\2C=O)CO1: activation energy 188 ± 3 kJ/mol
→ CC1(C#C/N=C\C=O)CO1: activation energy 213 ± 3 kJ/mol
→ C=C(C#CN=C=CO)CO: activation energy 247 ± 3 kJ/mol
→ CC1(C=C=NC#CO)CO1: activation energy 289 ± 3 kJ/mol


From C#CC(S)PO
→ C=C=CS.O=P: activation energy 123 ± 2 kJ/mol
→ O[PH]12C=C1C2S: activation energy 151 ± 2 kJ/mol
→ C=C1C(S)P1O: activation energy 224 ± 2 kJ/mol
→ C#C/C=P/O.S: activation energy 238 ± 9 kJ/mol
→ C=C1SC1PO: activation energy 239 ± 2 kJ/mol
→ OPC=C=CS: activation energy 258 ± 9 kJ/mol


From CCSC1C=C(Cl)C=CC1
→ CCSC1=CC(Cl)=CCC1: activation energy 187 ± 3 kJ/mol
→ CCSC1C=CC=C(Cl)C1: activation energy 188 ± 3 kJ/mol
→ C=C/C=C(Cl)\C=C\SCC: activation energy 192 ± 3 kJ/mol


From O=C(F)ON=C=C1C(=O)C1O
→ O=CC(O)=C=C=NOC(=O)F: activation energy 26 ± 3 kJ/mol
→ N#CC(=C=O)C=O.O=C(O)F: activation energy 56 ± 3 kJ/mol
→ O=C(F)ON=C=C=CO.[C-]#[O+]: activation energy 91 ± 3 kJ/mol


From CC1=NC(C)(O)CCO1
→ CC(=N)OCCC(C)=O: activation energy 181 ± 3 kJ/mol
→ C=C.CC(=O)/N=C(/C)O: activation energy 197 ± 3 kJ/mol
→ C=C.CC(=O)/N=C(\C)O: activation energy 202 ± 3 kJ/mol
→ CC1=CCOC(C)=N1.O: activation energy 296 ± 3 kJ/mol
→ C=C1NC(C)(O)CCO1: activation energy 301 ± 3 kJ/mol
→ C=C1N=C(C)CCO1.O: activation energy 304 ± 3 kJ/mol
→ C/C=N/C(C)(O)CC=O: activation energy 355 ± 3 kJ/mol
→ CCO/C(C)=N\C(C)=O: activation energy 363 ± 3 kJ/mol